Easiest reactions found, calculated (electronic energies, gas phase; reactants and products apart; from a machine-learned potential)

reaction, reaction energy, barrier (kcal/mol)
C=CC1(CO)NCC1=O>>C=CC1=C(O)CN1.C=O,34 ± 1,42 ± 1
C=CC1(CO)NCC1=O>>C/C=C1/NCC1=O.C=O,17 ± 1,46 ± 1
C=CC1(CO)NCC1=O>>C[C@H]1OC[C@]12NCC2=O,8 ± 1,72 ± 1
C=CC1(CO)NCC1=O>>O=C1CNC12CCOC2,-7 ± 1,76 ± 1
C=C(C)C1=CC([O-])(F)C=CC1=O>>C=C(C)C1=CC(=O)C(F)C=C1[O-],2 ± 1,7 ± 1
FCOOBr.O/C=C(\Cl)CO>>OC[C@](Cl)(Br)[C@H](O)OOCF,-49 ± 1,25 ± 2
FCOOBr.O/C=C(\Cl)CO>>OC[C@](Cl)(OOCF)[C@H](O)Br,-47 ± 1,26 ± 1
CC(=O)N1NN1N=S>>CC(=O)N=N.N#[N+][S-],-69 ± 1,10 ± 2